Calculated reactions, lowest barriers found (gas phase, no zero-point energy; reactants and products apart; machine-learned potential)

product, barrier, reaction energy (kcal/mol)

From CCC1=CC(=O)OC1=O.Nc1ccccc1
CC[C@]12C(=O)OC(=O)[C@H]1[C@@H]1C=C[C@@]2(N)C=C1	24.2 ± 1.1	4.2 ± 1.1

* * *

From C=COC1(N)C=CC=C1
NC1=CC(CC=O)C=C1	19.5 ± 0.6	-22.5 ± 0.6
C=COC1C=CC=C1N	33.7 ± 0.6	-3.2 ± 0.6
N[C@]12O[C@@H]3C[C@H]1C=C[C@@H]32	35.4 ± 0.6	-6.2 ± 0.7
C=C=O.NC1=CCC=C1	38.1 ± 0.6	-0.5 ± 0.6
C=COC1=CC=CC1N	49.5 ± 0.6	0.3 ± 0.6

* * *

From CC1(O)CCCC1=N
C[C@]12CCC[C@@]1(N)O2	40.8 ± 0.6	9.4 ± 0.6
CC1=CCCC1=N.O	68.7 ± 0.6	8.7 ± 0.6
C=C1CCCC1=N.O	71.6 ± 0.6	15.9 ± 0.6
CC1(O)CCC=C1N	81.0 ± 0.6	2.1 ± 0.6
C=CC(C)(O)C(=C)N	88.4 ± 2.1	22.5 ± 0.6
CCCC(=N)C(C)=O	89.9 ± 0.6	4.9 ± 0.6
CCCC(C)(O)C#N	96.1 ± 0.6	4.5 ± 0.6

* * *

From C=NC=C=C(S)CC
CC/C(S)=C1/C=NC1	29.9 ± 0.6	-9.8 ± 0.6
C=[NH+]C=C=C([S-])CC	30.9 ± 0.6	24.7 ± 0.6
C=N/C=C\C(=S)CC	40.5 ± 0.6	-18.8 ± 0.6
C/C=C(\S)C1=CN1C	58.2 ± 0.6	35.0 ± 0.6
C=N/C=C\C(S)=C\C	60.1 ± 0.6	-17.8 ± 0.6
C=C.C=NCC#CS	62.4 ± 0.6	32.3 ± 0.6

* * *

From N#COC1=CCC=C1
N#COC1=CC=CC1	32.1 ± 0.6	1.0 ± 0.6
N=C1OC12C=CC=C2	70.4 ± 0.6	14.1 ± 0.6
O=C=NC1C=C=CC1	80.9 ± 2.1	41.1 ± 2.1
C1#CCC=C1.N=C=O	82.0 ± 0.6	72.1 ± 0.6

* * *

From Br.O=C1C=CC(=O)O1
O=C1C=CC(O)(Br)O1	19.8 ± 0.6	-0.3 ± 0.6
O=C(O)/C=C\C(=O)Br	31.5 ± 0.6	-0.6 ± 0.6
O=C1CC(Br)C(=O)O1	45.4 ± 0.6	-15.0 ± 0.6

* * *

From C=C1NN=C1Cl.CC=C(C)C
C=C(C)[C@H](C)[C@]1(Cl)NNC1=C	29.9 ± 0.8	-20.3 ± 0.8
C=CC(C)(C)C1(C)NN=C1Cl	32.4 ± 0.8	-25.9 ± 0.8
C=C1N=NC1Cl.CC=C(C)C	63.7 ± 0.8	1.9 ± 0.8

* * *

From C#CC(S)Cl.ClC1=C(Br)OC1
SC(Cl)=C=C[C@]1(Br)OC[C@H]1Cl	31.3 ± 0.8	-40.0 ± 0.8
C=C([C@H](S)Cl)[C@@]1(Br)OC=C1Cl	37.5 ± 0.8	-42.7 ± 0.8
C=C([C@H](S)Cl)[C@]1(Br)OC=C1Cl	38.8 ± 0.8	-42.9 ± 0.8